Isomers by computed energy, kJ/mol (electronic energies, gas phase; best shapes found; ±3 kJ/mol)

| isomer | energy |
|---|---|
| CCCS/C=C/SS | 0 |
| CCCSCC=S=S | 26 |
| CCCSC1CS1=S | 52 |

| isomer | energy |
|---|---|
| N=C=CC(=P)C#CCCl | 0 |
| N#CC1=C(P)C/1=C\CCl | 2 |
| N=C=C1PC1C#CCCl | 48 |
| NC#CC(=P)C#CCCl | 58 |
| N=C=C=C1P/C1=C/CCl | 65 |
| N=C=C=C(P)C#CCCl | 80 |
| N=CC1=C(P)C1=C=CCl | 125 |

| isomer | energy |
|---|---|
| CCO[C@]1(CC)SC[C@@H](C)S1 | 0 |
| CCO[C@]1(SC)CC[C@@H](C)S1 | 4 |
| C=CSC(CC)(OCC)SC | 104 |

| isomer | energy |
|---|---|
| NC(CS)/C(F)=C(\F)C(F)=S | 0 |
| N/C(CS)=C(F)/C(F)=C(/F)S | 7 |
| N[C@H]1[C@H](S)[C@@]1(F)/C(F)=C(\F)S | 79 |